Computed reactions, easiest found (gas phase, no zero-point energy; products apart; ±0.7 kcal/mol)

reaction, reaction energy, barrier (kcal/mol)
C=C[C@]1(F)CCC[C@@]1(C)N -> C/C=C(\F)CCCC(C)=N | 9.0 | 48.6
C=C[C@]1(F)CCC[C@@]1(C)N -> C=CC1=CCCC1(C)N.F | 12.1 | 54.0
C=C[C@]1(F)CCC[C@@]1(C)N -> C=C(N)CCC/C(F)=C/C | 13.4 | 63.7
C=C[C@]1(F)CCC[C@@]1(C)N -> C=C=C1CCCC1(C)N.F | 26.4 | 72.9
C=C[C@]1(F)CCC[C@@]1(C)N -> C=CC(F)(CCC)C(C)=N | 12.7 | 98.8
C=C[C@]1(F)CCC[C@@]1(C)N -> C=CC(F)CCCC(C)=N | 12.8 | 100.4
C=C[C@]1(F)CCC[C@@]1(C)N -> N[C@@]12CCC[C@]1(F)CCC2 | -15.2 | 105.5
C=C[C@]1(F)CCC[C@@]1(C)N -> C[C@@H]1[C@H]2CC[C@]1(F)[C@]2(C)N | 16.7 | 107.6
C=C[C@]1(F)CCC[C@@]1(C)N -> C[C@@H]1N[C@]2(C)CCC[C@@]12F | 32.6 | 108.7